Addition, calculated barrier (gas phase, no zero-point energy; relative to separate molecules; closed-shell steps only; machine-learned potential, ±3 kJ/mol)

(barrier; kJ/mol)
- CO/C=C/NO.S=C1C=CPC1 → COC(CNO)SC1=CC=[PH]=C1: 94
- Br.C[Si](C)(Cl)Cc1ccccc1 → C[Si](C)(Cl)CC1=CC=CCC1Br: 171
- C=CC[Si](C)(C)Cl.CN → CC(CN)C[Si](C)(C)Cl: 376
- CC(C)(C)F.S=C=NC=S → CC(C)(F)CC(S)N=C=S: 290
- C#CC[Si](C)(C)Cl.O=CO → C=C(C[Si](C)(C)Cl)OC=O: 136
- C[Si](C)(Cl)CBr.O=CO → C[Si](Cl)(CBr)CC(O)O: 339